Substituent effects on [R]CN=C=S with methanol (addition), computed (gas phase, no zero-point energy; relative to separate molecules; lowest routes found; ±0.6 kcal/mol)

R = cyclopropyl: CO.S=C=NCC1CC1 → CO/C(S)=N\CC1CC1

R,barrier relative to R = H / kcal/mol,reaction energy / kcal/mol
4-aminophenyl,1,-1
chloromethyl,-1,-3
H,0,-1
propynyl,0,-2
trifluoromethoxy,-2,-5
hydroxymethyl,-2,-3
2-furyl,1,-2
dimethylamino,4,1
cyclopropyl,2,-1
acetyl,1,-3
methoxycarbonyl,1,-4
(R = H: 37 kcal/mol)